Calculated reactions, lowest barriers found (gas phase, no zero-point energy; products apart; closed-shell steps only)

reaction, reaction energy, barrier (kcal/mol)
C=CC=C=NOC(N)=S>>C=CC=C=NSC(N)=O,-40.1 ± 0.6,17.6 ± 2.1
C=CC=C=NOC(N)=S>>C=CC=C=NOC(=N)S,11.9 ± 0.6,42.1 ± 0.6
CN(CO)C(C)(F)CCCl>>C/C(=C/CCl)N(C)CO.F,19.7 ± 0.7,44.2 ± 0.7
CN(CO)C(C)(F)CCCl>>C=O.CNC(C)(F)CCCl,18.4 ± 0.7,46.2 ± 0.7
CN(CO)C(C)(F)CCCl>>C=CC(C)(F)N(C)CO.Cl,18.0 ± 0.7,65.3 ± 0.7
CN(CO)C(C)(F)CCCl>>C/C(F)=C\CCl.CNCO,26.7 ± 0.7,68.2 ± 0.7
CN(CO)C(C)(F)CCCl>>CCC(F)(CCl)N(C)CO,3.4 ± 0.7,126.7 ± 0.7
C/N=C1/CCCC(C)=N1>>CNC1=CCCC(C)=N1,3.9 ± 0.6,65.5 ± 0.7
C/N=C1/CCCC(C)=N1>>C=NC1=NC(C)CCC1,5.8 ± 0.6,76.3 ± 0.7
C/N=C1/CCCC(C)=N1>>CN=C=CCCC(C)=N,29.7 ± 0.6,96.3 ± 0.7
C/N=C1/CCCC(C)=N1>>C/N=C1/CCCC2CN12,22.5 ± 0.6,101.6 ± 2.1
C=C(Br)C(=C)CC(C)C>>CC(C)CC1=C(Br)CC1,2.4 ± 0.6,38.7 ± 0.6
C=C(Br)C(=C)CC(C)C>>Br.C#CC(=C)CC(C)C,29.6 ± 0.7,60.2 ± 0.6
C=C(Br)C(=C)CC(C)C>>C=C(Br)[C@@H]1CC[C@H](C)C1,-15.6 ± 0.6,99.3 ± 0.6
N#Cc1ccc(C2=CC2C(N)=O)cc1>>C=C(c1ccc(C#N)cc1)C1OC1=N,12.0 ± 1.0,55.1 ± 1.0
C=C(Cl)C(O)OC>>C=C(Cl)C=O.CO,12.8 ± 0.5,44.0 ± 0.5
C=C(Cl)C(O)OC>>C/C(Cl)=C/O.C=O,9.7 ± 0.5,48.3 ± 0.5
C=C(Cl)C(O)OC>>C/C(Cl)=C\O.C=O,14.0 ± 0.5,54.7 ± 0.5
C=C(Cl)C(O)OC>>COC(=O)C(C)Cl,-28.1 ± 0.5,68.0 ± 0.5
C=C(Cl)C(O)OC>>CO[C@@H]1O[C@@]1(C)Cl,8.0 ± 0.5,68.1 ± 0.5
C=C(Cl)C(O)OC>>C#CC(O)OC.Cl,34.1 ± 0.5,77.7 ± 0.5